[1,3] hydrogen shift: 25 computed examples (gas phase, no zero-point energy; closed-shell steps only)

barrier, reaction energy in kcal/mol
CPC(C)C(=S)CN | CP/C(C)=C(\S)CN | 56.4 ± 0.6 | 3.0 ± 0.6
C=CC(=S)CN | C=C/C(S)=C\N | 52.0 ± 0.5 | -2.9 ± 0.4
CO/C(=C\C=C\O)C(C)C=O | CO/C(=C\CC=O)C(C)C=O | 62.0 ± 0.5 | -4.3 ± 0.4
C=C(Br)N(C)/N=C/C | C=CNN(C)C(=C)Br | 69.7 ± 0.6 | 10.9 ± 0.6
CC(C)(N)NC#CN | CC(C)([NH3+])N=C=[C-]N | 49.0 ± 0.6 | 44.4 ± 0.6
C[C@H](Br)[C@@H]1C=NC(C)(C)NN1 | C[C-](Br)C1C=NC(C)(C)N[NH2+]1 | 77.1 ± 0.8 | 61.4 ± 0.8
CC(=O)C#C/C(C)=N\F | C=C(C#CC(C)=O)NF | 66.8 ± 0.6 | 13.4 ± 0.6
CC(C)C1(F)C(=N)N=CN1C | C=[N+]1C[N-]C(=N)C1(F)C(C)C | 89.5 ± 0.8 | 51.2 ± 0.8
CC(=O)C([SiH3])=C(C)C | C=C(O)C([SiH3])=C(C)C | 66.4 ± 0.6 | 10.9 ± 0.6
C=C(S)OC(C)/N=N\C | C/N=N\C(C)OC(C)=S | 47.2 ± 0.7 | -16.8 ± 0.6
C=C(C)C(OC)/C(O)=C\C | C=C(C)C(OC)C(=O)CC | 62.3 ± 0.4 | -9.7 ± 0.4
COC(=O)N(OC)/C(C)=N\O | C=C(NO)N(OC)C(=O)OC | 64.4 ± 0.8 | 13.6 ± 0.8
C=C1N=C(C)C1=C | C=C1NC(=C)C1=C | 79.0 ± 0.5 | 3.4 ± 0.5
CC/C=C(\C)CN=O | CC/C=C(C)/C=N/O | 58.1 ± 0.6 | -20.1 ± 0.6
O=CC1CC=CS1 | O/C=C1\CC=CS1 | 70.3 ± 0.5 | 7.7 ± 0.5
C/C(Cl)=C1\NC1=S | C/C(Cl)=C1N=C\1S | 56.2 ± 0.5 | 2.2 ± 0.5
N/C(=C/C(=O)C=S)NO | N=C(CC(=O)C=S)NO | 56.7 ± 0.6 | 6.9 ± 0.6
CCC=C=CC(C)(C)N | CCC=C=[C-]C(C)(C)[NH3+] | 63.0 ± 0.6 | 58.4 ± 0.7
C=CC(C)(NC)NC | C=[C-]C(C)(NC)[NH2+]C | 67.8 ± 0.6 | 62.9 ± 0.6
O=C=C1NOCOC1O | O=CC1=NOCOC1O | 61.6 ± 2.1 | -19.3 ± 0.6
CC1=C(CN=O)C(C)NCC1 | CC1=C(/C=N/O)C(C)NCC1 | 61.2 ± 0.8 | -18.7 ± 0.8
C[C@]12C(O)=CCN1[C@@H]2CN | C[C@]12C(=O)CCN1[C@@H]2CN | 61.9 ± 0.7 | -12.6 ± 0.7
CSC(=O)CN(C)N | CS/C(O)=C\N(C)N | 70.1 ± 0.6 | 20.7 ± 0.6
C[BH2-]C(S)C#[O+] | CBC(S)C=O | 7.6 ± 0.4 | -24.7 ± 0.4
NC1=CCCCC(=O)C1 | [NH3+]C1=[C-]CCCC(=O)C1 | 72.8 ± 0.7 | 68.8 ± 0.6